Loss of acetone, calculated reaction energy and barrier (electronic energies, gas phase; products apart; closed-shell steps only; from a machine-learned potential)

(reaction energy, barrier; kcal/mol)
CSC(C)(C)CCOC(C)C | CC(C)=O.CCC(C)(C)SC | -1.2 ± 0.8 | 90.7 ± 2.1
C=C=C(C)OC(C)C | CC#CC.CC(C)=O | -0.4 ± 0.3 | 48.1 ± 0.3
CC(C)(O)/C=C/Cl | C=CCl.CC(C)=O | 11.2 ± 0.5 | 84.3 ± 0.5
C=C=C(C)OC(C)C | C=C=CC.CC(C)=O | 3.6 ± 0.3 | 97.9 ± 0.4